Easiest calculated reactions found for N#CCCl, by partner (electronic energies, gas phase; relative to separate molecules; closed-shell steps only; machine-learned potential, ±0.4 kcal/mol)

barrier and reaction energy in kcal/mol
pyrrole → ClCC1=N[C@@H]2C=C[C@H]1N2   35.1   17.9
hydrazine → N=C(CCl)NN   44.7   -20.6
furan → ClCC1=N[C@@H]2C=C[C@H]1O2   29.2   10.1
hydrogen bromide → N=C(Br)CCl   33.1   -8.0
phosphaethene → CPN=C=CCl   25.4   -9.0
vinyl alcohol → N=C(CCl)CC=O   21.2   -18.3
methanethiol → CSC(=N)CCl   48.4   -15.5